Retro-[2+1] cycloaddition: 4 computed examples (gas phase, electronic energies; products apart)

(reaction energy; kcal/mol)
C/C=C/C1CC1=O>>C=C/C=C/C.[C-]#[O+]  -21.5 ± 0.3
CCN1SC1=O>>CCN=S.[C-]#[O+]  +12.5 ± 2.0
CCC1(Cl)O/C1=N\N>>CCC(=O)Cl.[C-]#[N+]N  -2.0 ± 0.6
C/C=C1\NC1(C)N=S>>CC#[N+][S-].CC=C=N  -6.8 ± 2.1